Calculated relative energies of isomers, kcal/mol (gas phase, electronic energies; best shapes found; ±0.7 kcal/mol)

isomer,energy
CC(=O)C1=NCCOC1C,0.0
CC/C(=N\CC=O)C(C)=O,4.5
C=C(O)C1=NCCOC1C,6.8
C/C(O)=C1\N=CCOC1C,9.5
C=C/N=C(/C(C)=O)C(C)O,9.9
C=C/C(=N\CCO)C(C)=O,14.8

isomer,energy
O=C(/C=C(\O)C1CCC1)C[N+](=O)[O-],0.0
O=C(/C=C(\O)C[N+](=O)[O-])C1CCC1,1.4
C=[N+]([O-])OC(=O)/C=C(\O)C1CCC1,11.4

isomer,energy
N#CC/C(O)=C/c1ccco1,0.0
C=C=CC(=O)CC(=O)CC#N,22.1
C#CC/C(O)=C/C(=O)CC#N,22.9
C#CCC(=O)/C=C(\O)CC#N,23.3
C#C/C=C(O)/C=C(\O)CC#N,30.6
C#CCC(=O)/C=C(\O)C1C=N1,64.5
N#CC/C(O)=C/C1C=C=CO1,79.5

isomer,energy
C/C=C(\C#N)C=C(C)C,0.0
C=C(C)/C=C(\C#N)CC,0.8
CCC(=C=C(C)C)C#N,14.2
CC/C(C#N)=C1/CC1C,20.0

isomer,energy
NC(=O)CC(=O)/C=C(\O)C(F)F,0.0
NC(=O)C/C(O)=C/C(=O)C(F)F,0.4
N=C(O)CC(=O)/C=C(\O)C(F)F,14.6
N=C1CC(O)(/C=C(\O)C(F)F)O1,36.6

isomer,energy
CC(S)C(=O)SS,0.0
C[C@H]1S[C@]1(O)SS,13.0
C/C(S)=C(\O)SS,13.1
CC(S)C(=S)OS,28.1

isomer,energy
O=C(S)/C=C(\O)C[N+](=O)[O-],0.0
O=C(/C=C(\O)S)C[N+](=O)[O-],3.2
O=NOCC(=O)/C=C(\O)S,4.1
O=C(/C=C(\O)S)/C=[N+](\[O-])O,11.4
O=C(/C=[N+](/[O-])O)/C=C(\O)S,14.6
C=[N+]([O-])OC(=O)/C=C(\O)S,15.6

isomer,energy
C[C@H]1SC=C(Br)[C@](O)(Br)[C@@H]1C,0.0
C[C@@H](/C(O)=C(/Br)C=S)[C@H](C)Br,13.0
C=C[C@@H](C)[C@@](O)(Br)[C@@H](Br)C=S,23.5
C/C=C(\C)C(O)(Br)/C(Br)=C\S,27.5

isomer,energy
C=N[C@]1(S)C[C@H](C)N1,0.0
C=N[C@]1([S-])C[C@H](C)[NH2+]1,11.6
C=[NH+][C@]1([S-])C[C@H](C)N1,21.0

isomer,energy
O=CCC(=O)CS,0.0
O=C(/C=C/O)CS,3.0
O/C=C/C(O)=C/S,8.8
O/C=C/C1(O)CS1,16.7
OC=C=C(O)CS,31.8